Lowest calculated barriers found (gas phase, electronic energies; relative to separate molecules; from a machine-learned potential, ±4 kJ/mol)

**CN(C)c1ccccn1.c1ccoc1**

| product | barrier (kJ/mol) | reaction energy (kJ/mol) |
|---|---|---|
| CN(C)[C@]12C=C[C@H](C=N1)[C@H]1C=CO[C@H]12 | 174 | 69 |
| CN(C)c1ncccc1C1C=CCO1 | 244 | -3 |